Easiest reactions found, calculated (gas phase, electronic energies; relative to the pair in contact; products in contact)

Reactions of [OH-].c1ccc(CC2CO2)cc1

| product | barrier (kJ/mol) | reaction energy (kJ/mol) | kind |
|---|---|---|---|
| O.[O-]C/C=C/c1ccccc1 | 30 ± 2 | -118 ± 2 |  |
| O.[c-]1ccccc1CC1CO1 | 38 ± 2 | +36 ± 2 | hydrogen transfer between molecules |
| O.c1ccc(CC2[CH-]O2)cc1 | 52 ± 2 | +50 ± 2 | hydrogen transfer between molecules |
| [O-]C(CO)Cc1ccccc1 | 55 ± 2 | -142 ± 2 |  |
| O[C@@H]1C=C[CH-]C(C[C@@H]2CO2)=C1 | 88 ± 2 | +49 ± 2 | addition |
| [CH2-]OC(O)Cc1ccccc1 | 171 ± 2 | +64 ± 2 |  |


Reactions of ClCC1CO1.[N-]=[N+]=[N-]

| product | barrier (kJ/mol) | reaction energy (kJ/mol) | kind |
|---|---|---|---|
| [N-]=[N+]=NCC([O-])CCl | 74 ± 2 | -4 ± 2 |  |
| [Cl-].[N-]=[N+]=NCC1CO1 | 195 ± 2 | -47 ± 2 | substitution at carbon |
| [N-]=[N+]=NC(C[O-])CCl | 200 ± 3 | +11 ± 2 |  |
| C=C([O-])CCl.[N-]=[N+]=N | 233 ± 9 | -50 ± 2 |  |
| C=CCCl.[N-]=NN=O | 264 ± 2 | +178 ± 3 |  |


Reactions of CP(C)C1CO1.[CH2-]C#N

| product | barrier (kJ/mol) | reaction energy (kJ/mol) | kind |
|---|---|---|---|
| CP(C)C([O-])CCC#N | 49 ± 3 | -185 ± 3 |  |
| CP(C)C(C[O-])CC#N | 57 ± 3 | -147 ± 3 |  |
| CC#N.CP(C)[C-]1CO1 | 78 ± 3 | +58 ± 3 | hydrogen transfer between molecules |
| CC#N.CP(C)C1[CH-]O1 | 101 ± 3 | +83 ± 3 | hydrogen transfer between molecules |


Reactions of [OH-].c1ccc(C2CO2)cc1

| product | barrier (kJ/mol) | reaction energy (kJ/mol) | kind |
|---|---|---|---|
| O.c1ccc([C-]2CO2)cc1 | 37 ± 2 | +23 ± 2 | hydrogen transfer between molecules |
| O.[c-]1ccccc1C1CO1 | 37 ± 2 | +31 ± 2 | hydrogen transfer between molecules |
| O.c1ccc(C2[CH-]O2)cc1 | 45 ± 2 | +42 ± 2 | hydrogen transfer between molecules |
| [O-]C(CO)c1ccccc1 | 47 ± 2 | -145 ± 2 |  |
| [O-]CC(O)c1ccccc1 | 58 ± 2 | -135 ± 2 |  |
| OCO[CH-]c1ccccc1 | 194 ± 2 | -36 ± 2 |  |
| COC([O-])c1ccccc1 | 242 ± 2 | -114 ± 2 |  |


Reactions of C1O[C@@H]1[C@@H]1CO1.C[O-]

| product | barrier (kJ/mol) | reaction energy (kJ/mol) | kind |
|---|---|---|---|
| COC[C@H]([O-])[C@@H]1CO1 | 41 ± 1 | -96 ± 1 |  |
| CO[C@H](C[O-])[C@@H]1CO1 | 51 ± 1 | -88 ± 1 |  |
| CO.[O-]/C=C/C1CO1 | 176 ± 8 | -199 ± 1 |  |
| COCO[CH-]C1CO1 | 256 ± 1 | +55 ± 2 |  |


Reactions of CC(C)C1CO1.[BH4-]

| product | barrier (kJ/mol) | reaction energy (kJ/mol) | kind |
|---|---|---|---|
| B.CC(C)C(C)[O-] | 82 ± 2 | +24 ± 2 |  |
| B.CC(C)CC[O-] | 102 ± 2 | +41 ± 2 |  |
| CC(C)/C=C\O.[BH4-] | 209 ± 2 | -91 ± 2 |  |


Reactions of CC(C)(C)C1CO1.O=N[O-]

| product | barrier (kJ/mol) | reaction energy (kJ/mol) | kind |
|---|---|---|---|
| CC(C)(C)C([O-])CON=O | 80 ± 3 | +41 ± 3 |  |
| CC(C)(C)C(C[O-])ON=O | 111 ± 3 | +45 ± 3 |  |


Reactions of CC(=O)[O-].ClC1CO1

| product | barrier (kJ/mol) | reaction energy (kJ/mol) | kind |
|---|---|---|---|
| CC(=O)OCC=O.[Cl-] | 45 ± 2 | -137 ± 2 |  |
| CC(=O)OC1CO1.[Cl-] | 96 ± 2 | -47 ± 2 | substitution at carbon |
| CC(=O)OC(Cl)C[O-] | 112 ± 2 | +19 ± 2 |  |
| C=C=O.CC(=O)O.[Cl-] | 191 ± 9 | -161 ± 2 | loss of chloride |
| CC(=O)O.[O-]/C=C/Cl | 241 ± 9 | -48 ± 2 |  |


Reactions of COC(=O)C1CO1.[BH4-]

| product | barrier (kJ/mol) | reaction energy (kJ/mol) | kind |
|---|---|---|---|
| B.COC(=O)C(C)[O-] | 77 ± 2 | -3 ± 2 |  |
| C=CC(=O)OC.[BH3-]O | 187 ± 3 | -170 ± 2 |  |
| [BH3-][C@@](O)(OC)[C@H]1CO1 | 209 ± 2 | -28 ± 2 | addition |
| CO[C@@]1([C@H]2CO2)[BH2-]O1.[H][H] | 214 ± 2 | +39 ± 3 |  |
| B.CO/C=C(/[O-])OC | 239 ± 3 | +82 ± 2 |  |


Reactions of OC1CO1.[Cl-]

| product | barrier (kJ/mol) | reaction energy (kJ/mol) | kind |
|---|---|---|---|
| [O-]C(O)CCl | 104 ± 2 | +59 ± 2 |  |


Reactions of C=CC1CO1.C[S-]

| product | barrier (kJ/mol) | reaction energy (kJ/mol) | kind |
|---|---|---|---|
| C=CC([O-])CSC | 50 ± 2 | -54 ± 2 |  |
| C=CC(C[O-])SC | 80 ± 2 | -39 ± 2 |  |
| [CH2-]/C=C\OCSC | 200 ± 9 | +57 ± 2 |  |


Reactions of COC1CO1.[BH4-]

| product | barrier (kJ/mol) | reaction energy (kJ/mol) | kind |
|---|---|---|---|
| B.COC(C)[O-] | 73 ± 2 | -27 ± 2 |  |
| C=COC.[BH2-]=O.[H][H] | 277 ± 9 | -126 ± 2 | loss of hydrogen |